Easiest reactions found, calculated (gas phase, no zero-point energy; relative to separate molecules; products apart, ions in contact; closed-shell steps only; machine-learned potential)

reaction, barrier, reaction energy (kcal/mol)
C[C@@H](Cl)[C@@H](O)Br>>Br.CC(Cl)C=O  34 ± 1  14 ± 1
C[C@@H](Cl)[C@@H](O)Br>>Br.C/C(Cl)=C\O  48 ± 1  23 ± 1
C[C@@H](Cl)[C@@H](O)Br>>C=CC(O)Br.Cl  59 ± 1  22 ± 1
C[C@@H](Cl)[C@@H](O)Br>>CCCl.O=CBr  94 ± 1  14 ± 1
BC(N)C/C=C\C>>[BH3-]C(=[NH2+])C/C=C\C  4 ± 1  -3 ± 1
BC(N)C/C=C\C>>C/C=C\C[BH2-]C=[NH2+]  12 ± 1  2 ± 1
BC(N)C/C=C\C>>C/C=C\[C@@H]1[BH2-][C@H]1[NH3+]  54 ± 1  23 ± 1
C=C(N)COCCBr>>C=C(C)N.O=CCBr  51 ± 1  7 ± 1
C=C(N)COCCBr>>C=C1COCC[NH2+]1.[Br-]  56 ± 1  4 ± 1
C=C(N)COCCBr>>Br.C=COCC(=C)N  63 ± 1  18 ± 1
C=C(N)COCCBr>>C=C(N)COC(C)Br  64 ± 1  -5 ± 1
C=C(N)COCCBr>>C[C@@]1(N)COC[C@@H]1Br  66 ± 1  -13 ± 1
C=C(N)COCCBr>>CC(=N)COCCBr  69 ± 1  -1 ± 1
C=C(N)COCCBr>>C=C=N.[CH2-][OH+]CCBr  108 ± 1  115 ± 1
C=C=N/C=C/C.SNC1=CCN1>>C=C(N/C=C/C)C1CN/C1=N\S  11 ± 1  -49 ± 1
C=C=N/C=C/C.SNC1=CCN1>>C=C=NC[C@@H](C)[C@H]1CN=C1NS  25 ± 1  -36 ± 1
C=C=N/C=C/C.SNC1=CCN1>>C=C(/N=C\CC)N(S)C1=CCN1  27 ± 1  -25 ± 1
C=C=N/C=C/C.SNC1=CCN1>>C=C=N[C@@H](CC)[C@@H]1CN/C1=N\S  28 ± 1  -43 ± 1
C=C=N/C=C/C.SNC1=CCN1>>C=C=NC[C@@H](C)[C@@]1(NS)C=CN1  48 ± 1  -19 ± 1
O=C1CSCC[C@@]12CO[C@@H]2Cl>>C=C(O)[C@@]1(CC=S)CO[C@@H]1Cl  64 ± 1  29 ± 1
NSC(O)C=O>>O[C@@H]1NS[C@@H]1O  45 ± 1  11 ± 1
NSC(O)C=O>>NC=O.OC=S  55 ± 1  -12 ± 1
NSC(O)C=O>>NS.O=CC=O  65 ± 1  24 ± 1
NSC(O)C=O>>NSC=O.[C-]#[O+].[H][H]  66 ± 1  21 ± 1
NSC(O)C=O>>NS/C(O)=C\O  71 ± 1  8 ± 1
CC1=CCCNC1(C)CO>>C=O.CC1=C(C)NCCC1  46 ± 1  17 ± 1
CC1=CCCNC1(C)CO>>C=C(CO)/C(C)=C\CCN  67 ± 1  19 ± 1
CC1=CCCNC1(C)CO>>C[C@@]12CO[C@]1(C)CCCN2  68 ± 1  8 ± 1
CC1=CCCNC1(C)CO>>CC1=C[CH-]C[NH2+]C1(C)CO  70 ± 1  49 ± 1
CC1=CCCNC1(C)CO>>C=O.CC1=CCCNC1C  89 ± 1  21 ± 1
C[C@@H]1CC=N[C@]1(C)C1=NC1>>CC1=N[C@@H](CC#N)C[C@H]1C  38 ± 1  -46 ± 1
C[C@@H]1CC=N[C@]1(C)C1=NC1>>C[C@@H]1CC=N[C@]1(C)CC#N  55 ± 2  -42 ± 1
C[C@@H]1CC=N[C@]1(C)C1=NC1>>[C-]#[N+]C[C@@]1(C)N=CC[C@H]1C  71 ± 1  -19 ± 1
C[C@@H]1CC=N[C@]1(C)C1=NC1>>C[C@@H]1CCN2[C@@]3(C=N3)[C@]12C  79 ± 1  25 ± 1
C[C@@H]1CC=N[C@]1(C)C1=NC1>>C[C@@H]1C[C]N[C@]1(C)C1=NC1  80 ± 1  34 ± 1
C[C@@H]1CC=N[C@]1(C)C1=NC1>>C/C(=C1C=N\1)C(C)CC=N  88 ± 2  29 ± 1
C=N[Si@@H](OC)[C@@H](O)OC>>COC=O.[CH2-]/[NH+]=[SiH]\OC  43 ± 1  35 ± 1
C=N[Si@@H](OC)[C@@H](O)OC>>C=N[SiH](C=O)OC.CO  45 ± 1  17 ± 1
C=N[Si@@H](OC)[C@@H](O)OC>>CO[C@@H]1OCN[Si@H]1OC  56 ± 1  -11 ± 1
C=N[Si@@H](OC)[C@@H](O)OC>>C=N[SiH](CO)OC.C=O  77 ± 1  16 ± 1
CC1=NC(O)SC1=S>>CC1(/N=C\O)SC1=S  34 ± 1  22 ± 1
CC1=NC(O)SC1=S>>CC(/N=C/O)=C1SS1  42 ± 2  25 ± 1
CC1=NC(O)SC1=S>>CC(=N)C(=S)SC=O  48 ± 1  17 ± 1
CC1=NC(O)SC1=S>>Cc1[nH+]c(O)sc1[S-]  58 ± 1  11 ± 1
CC1=NC(O)SC1=S>>Cc1nc(O)sc1S  69 ± 1  -10 ± 1
CC1=NC(O)SC1=S>>Cc1ncsc1SO  76 ± 1  5 ± 1
CC#C/N=C/CP>>CC=C=NC1CP1  46 ± 1  -6 ± 1
CC#C/N=C/CP>>C=C=C=NCCP  79 ± 1  11 ± 1
C=C1OS1.COCl>>COSC(=O)CCl  40 ± 2  -91 ± 1
C=C1OS1.COCl>>C[O-].ClCC1=[S+]O1  47 ± 2  23 ± 2